Easiest reactions found, calculated (electronic energies, gas phase; products apart; closed-shell steps only)

reaction, barrier, reaction energy (kJ/mol)
C[C@@H](Br)[C@H](N)F -> CC(Br)C=N.F | 194 ± 2 | 70 ± 2
C[C@@H](Br)[C@H](N)F -> CCBr.N=CF | 444 ± 2 | 90 ± 2
O=C1CC=C(Cl)O1 -> O=C(Cl)C1CC1=O | 182 ± 2 | 116 ± 2
O=C1CC=C(Cl)O1 -> C=CC(=O)Cl.[C-]#[O+] | 184 ± 2 | 38 ± 2
O=C1CC=C(Cl)O1 -> O=C/C=C\C(=O)Cl | 247 ± 2 | 46 ± 2
O=C1CC=C(Cl)O1 -> O=C=CCC(=O)Cl | 251 ± 2 | 38 ± 2
O=C1CC=C(Cl)O1 -> Oc1ccc(Cl)o1 | 324 ± 2 | 47 ± 2
CC1CN/C1=N\[SiH3] -> C=CC.N=C=N[SiH3] | 233 ± 2 | 40 ± 2
CC1CN/C1=N\[SiH3] -> C=N.CC=C=N[SiH3] | 288 ± 2 | 144 ± 2
CC1CN/C1=N\[SiH3] -> C=C(C)C(=N)N[SiH3] | 326 ± 9 | -48 ± 2
CC1CN/C1=N\[SiH3] -> CC(=C=N[SiH3])CN | 343 ± 2 | 49 ± 2
CC1CN/C1=N\[SiH3] -> CC(C=N)/C=N/[SiH3] | 343 ± 9 | 22 ± 2
CC1CN/C1=N\[SiH3] -> CC1=C(N[SiH3])NC1 | 347 ± 2 | 62 ± 2